Easiest reactions found, calculated (gas phase, electronic energies; products apart; closed-shell steps only)

**C=NO/C(C)=C(/C)CC**
  C=NC(C)(CC)C(C)=O   ΔE = -41 ± 1 kcal/mol   Ea = 25 ± 2 kcal/mol
  C=C=C(C)CC.CN=O   ΔE = +42 ± 1 kcal/mol   Ea = 74 ± 1 kcal/mol

**N=C1CO[SiH2]C1O**
  N[C@@]12CO[SiH2][C@@H]1O2   ΔE = +9 ± 1 kcal/mol   Ea = 45 ± 1 kcal/mol
  O/C=C1/CO[SiH2]N1   ΔE = -16 ± 1 kcal/mol   Ea = 52 ± 1 kcal/mol
  N[C]CO[SiH2]C=O   ΔE = +45 ± 1 kcal/mol   Ea = 52 ± 1 kcal/mol
  N/C(=C\O)C[O+]=[SiH-]   ΔE = +30 ± 1 kcal/mol   Ea = 57 ± 1 kcal/mol
  C1O[SiH2]C2N=C12.O   ΔE = +49 ± 1 kcal/mol   Ea = 84 ± 2 kcal/mol
  CO[SiH2]C(O)C#N   ΔE = +2 ± 1 kcal/mol   Ea = 100 ± 1 kcal/mol

**C/C=C(C)/C(C)=N/OC**
  C=C/C(C)=C(/C)NOC   ΔE = +17 ± 1 kcal/mol   Ea = 71 ± 1 kcal/mol
  C.C=C(N=O)/C(C)=C/C   ΔE = +30 ± 1 kcal/mol   Ea = 79 ± 2 kcal/mol
  C/C=C(\C)C#N.COC   ΔE = -12 ± 1 kcal/mol   Ea = 95 ± 1 kcal/mol

**CCC1(F)[BH-](C)[NH2+]C1N=N**
  CCC1(F)[BH-](C)[NH2+]/C1=N/N   ΔE = -5 ± 1 kcal/mol   Ea = 64 ± 1 kcal/mol